Loss of water: 17 computed examples (gas phase, no zero-point energy; products apart; closed-shell steps only; from a machine-learned potential)

barrier, reaction energy in kcal/mol
CNC(O)(F)C#CC(C)(C)P → C/N=C(\F)C#CC(C)(C)P.O: 60.8 ± 0.8, 12.5 ± 0.8
COCC(O)(O)CS → CO/C=C(/O)CS.O: 78.8 ± 0.6, 21.6 ± 0.6
C/C(O)=C(/C)C(=N)O → C=C=C(C)C(=N)O.O: 83.2 ± 0.6, 29.5 ± 0.6
N[C@H](C=O)[C@@H](O)S → NC(C=O)C=S.O: 37.2 ± 0.5, 15.3 ± 0.5
CCCN(C)CC(N)OO → CCCN1COC(N)C1.O: 52.8 ± 2.1, -57.5 ± 0.7
CC(O)([SiH3])CBr → C/C([SiH3])=C/Br.O: 68.1 ± 0.4, 11.2 ± 0.4
C=CC(C)(O)CC(C)=S → C=CC(=C)CC(C)=S.O: 72.6 ± 0.6, 13.6 ± 0.6
C=N[C@H](OO)[C@@H](N)O → C=NC(C=N)OO.O: 55.9 ± 0.6, 16.6 ± 0.6
C=CC(C)(O)C(N)N → C=C=C(C)C(N)N.O: 83.0 ± 0.6, 26.6 ± 0.6
C[C@H]1[C@@H](S)CC[C@@]1(C)O → C=C1CC[C@H](S)[C@@H]1C.O: 68.2 ± 0.6, 14.9 ± 0.6
C=NC(C)(O)C(C)C → C=NC(C)=C(C)C.O: 74.4 ± 0.6, 14.4 ± 0.6
C=C=CC(C)NCO → C=C=CC(C)N=C.O: 56.2 ± 0.6, 11.5 ± 0.6
CC#CC(O)C=S → CC#CC=C=S.O: 75.2 ± 0.5, 10.0 ± 0.5
CC/C(N)=C(/O)NC → CCC(N)=C=NC.O: 70.6 ± 0.6, 26.1 ± 0.6
C/C=C(\CN)NO → C=CC(=N)CN.O: 51.7 ± 0.5, -25.1 ± 0.5
CP1CCC1(O)O → CP1CC=C1O.O: 68.1 ± 0.5, 17.1 ± 0.5
OCNOCF → C=NOCF.O: 59.1 ± 0.4, 6.8 ± 0.4